Isomers by computed energy, kcal/mol (gas phase, electronic energies; best shapes found; ±0.6 kcal/mol)

CC(=O)CC(Cl)NC(C)=O < CC1=N[C@@H](Cl)C[C@](C)(O)O1 < C=C(O)CC(Cl)NC(C)=O < CC(=O)NC(Cl)/C=C(/C)O < CC1=C[C@@H](Cl)N[C@@](C)(O)O1 < C=C(O)NC(Cl)CC(C)=O
0, 9, 12, 13, 14, 28

CCN1BCCCC1O < CCCBN(C=O)CC < CCNBCCCC=O ≈ CCN1BCCC1CO < CCNBCC/C=C/O < C=CC(O)N(BC)CC
0, 3, 10, 10, 19, 21

C=C(C)CC(Cl)S(C)=O < CS(=O)C1(Cl)CC1(C)C < [CH2-][S+]1OC(C)(C)CC1Cl < [CH2-][S+]1OCC(C)CC1Cl < C=C(C)C[C-](Cl)[S+](C)O ≈ C=C(C)CC(Cl)[S+]([CH2-])O
0, 6, 15, 19, 30, 30

C=C1S[C@H](F)O[C@@]1(O)CO < C/C(SC(O)F)=C(/O)C=O < C=C(SC(O)F)C(=O)CO < C=C(S[C@@H](O)F)[C@@H](O)C=O < C=C(S[C@@H](O)F)[C@]1(O)CO1
0, 1, 4, 8, 24

C=C(C)C(Cl)Cc1ccc(Cl)cc1 < C=CCC(Cl)Cc1ccc(Cl)cc1 < Clc1ccc(CC(Cl)C2CC2)cc1 < Cl[C@@]1(C2CC2)C[C@]12C=C[C@@H](Cl)C=C2
0, 2, 7, 48

CC(=O)C(Cl)CS(C)(=O)=O < CS(=O)(=O)CC(Cl)CC=O < CS(=O)(=O)C/C(Cl)=C/CO < CS(=O)(=O)C[C@@H](Cl)[C@@H]1CO1 < CS(=O)(O)=CC(Cl)C1CO1 < C=S(=O)(O)CC(Cl)C1CO1
0, 8, 18, 28, 72, 76

CCC(C)O/N=C(/C)S < CCC(C)ONC(C)=S < C=C(S)NOC(C)CC < C=C([S-])[NH2+]OC(C)CC
0, 3, 18, 38

CC(=O)[SiH](C)OC=O < C=C(O)[SiH](C)OC=O ≈ C=C(OC=O)[SiH](C)O < C[Si@@H]1O[C@H](O)CC1=O < C=C1O[C@@H](O)O[Si@@H]1C < C[SiH]1OCOCC1=O
0, 3, 3, 8, 14, 19

N#CCCF < [C-]#[N+]CCF < FCC1C=N1
0, 23, 44

N=CN[C@@]1(O)CCO[C@@H]1N < N/C=N/[C@@]1(O)CCO[C@@H]1N < N[C@@H]1N[C@H]2OCC[C@]2(O)N1
0, 3, 18